Computed activation energies (gas phase, electronic energies; closed-shell steps only; from a machine-learned potential)

CC1(C)[C@@H]2CCC[C@@]21N

| product | barrier (kcal/mol) | kind |
|---|---|---|
| CC1(C)CCCCC1=N | 62.3 ± 2.1 |  |
| CC(C)C1(N)C=CCC1 | 73.1 ± 2.1 |  |
| CCCC1C(=N)C1(C)C | 106.0 ± 0.6 |  |